[1,3] shift of a group, calculated reaction energy (gas phase, no zero-point energy; closed-shell steps only)

(reaction energy; kcal/mol)
COC1C(C)=C2CCN1O2 → CO[C@@H]1N2CCC(=O)[C@@]12C: -77 ± 1
CC1(Br)CN=C1F → CC1=C(F)N(Br)C1: 30 ± 1
CC(=C=CCl)CO → C=C(C)/C(O)=C/Cl: -24 ± 1
O=C=C1C=C(P)[C@@H]2O[C@]12F → O=C1OC2C(P)=CC1=C2F: 55 ± 2
CCC#CC(=S)Cl → CCC(Cl)=C=C=S: -3 ± 1
C#CC(C)[SiH2]C → CC=C=C[SiH2]C: -5 ± 1
CS/C(O)=C(/C)C(C)F → CC(F)C(C)(C)C(O)=S: -16 ± 1
C=COC(=C)CBr → C=CCC(=O)CBr: -17 ± 1
B[C@@H](C)[C@](O)(Cl)C#C → C#CC(=[OH+])C(C)[BH2-]Cl: -17 ± 1
CC1=C(C)SCCNC1 → CC(=S)C1(C)CCNC1: -2 ± 1